[1,5] hydrogen shift, calculated reaction energy and barrier (gas phase, electronic energies; machine-learned potential)

reaction energy, barrier in kcal/mol
B/C(C)=C\C(S)=C(C)C → B=C(C)/C=C(/S)C(C)C: 17.8 ± 0.6, 21.1 ± 0.6
O=N/C([SiH3])=C1\CN1 → O/N=C(/[SiH3])C1=NC1: -15.1 ± 0.5, 24.1 ± 2.1
C/C(C=N)=C(\N)CO → CC(=C/N)/C(N)=C\O: 3.5 ± 0.6, 31.5 ± 0.6
C=C/C=C(\N)C=C → C=CC(=N)/C=C\C: 2.0 ± 0.5, 32.4 ± 0.5
CCC(C)CC(O)=C=CN → CCC(C)CC([O-])=C=C[NH3+]: 31.5 ± 0.7, 36.1 ± 0.7
CC(F)C(=C=C=C=O)[SiH2]O → CC(F)/C(C#CC=O)=[SiH]\O: 12.4 ± 0.7, 43.7 ± 0.7